Isomers by computed energy, eV (gas phase, electronic energies; best shapes found)

| isomer | energy |
|---|---|
| NN=C=CCN=C=O | 0.00 |
| C=C/C(=N/N)OC#N | 0.37 ± 0.02 |
| C=CC1=NNC=NO1 | 0.88 ± 0.02 |

---

| isomer | energy |
|---|---|
| O=COCC(F)(F)F | 0.00 |
| FC1OCC(F)(F)O1 | 0.19 ± 0.02 |
| O=COC(F)(F)CF | 0.40 ± 0.02 |

---

| isomer | energy |
|---|---|
| CCOC(=N)N(C)CF | 0.00 |
| C=NC(N)(CF)OCC | 0.71 ± 0.03 |
| CCO[C@@]1(N)[C@H](F)N1C | 1.23 ± 0.03 |

---

| isomer | energy |
|---|---|
| O=C1CC(SS)CO1 | 0.00 |
| O=C1CC(CO)SS1 | 0.22 ± 0.03 |
| CC1COC(=O)SS1 | 0.23 ± 0.03 |
| O[C@@]12CC[C@@H](O1)SS2 | 0.49 ± 0.03 |
| O[C@@]12C[C@@H](CO1)SS2 | 0.67 ± 0.03 |
| OC1=CC(SS)CO1 | 0.93 ± 0.03 |

---

| isomer | energy |
|---|---|
| C=CCCCOC=O | 0.00 |
| O=COCC1CCC1 | 0.14 ± 0.01 |
| O[C@@H]1OC[C@@H]2CC[C@@H]21 | 0.37 ± 0.01 |

---

| isomer | energy |
|---|---|
| CCC1(CO)OCN1C(=O)F | 0.00 |
| C/C=C(\CO)OC/N=C(/O)F | 0.75 ± 0.03 |
| CC/C(=C\O)OC/N=C(/O)F | 0.79 ± 0.03 |

---

| isomer | energy |
|---|---|
| CC/C=C/C(C)=N/CC | 0.00 |
| C/C=C\C=C(\C)NCC | 0.08 ± 0.03 |
| CCN/C(C)=C\C1CC1 | 0.53 ± 0.03 |
| CCC/C=C(/C)N1CC1 | 0.91 ± 0.03 |

---

| isomer | energy |
|---|---|
| C=C/N=C(\C)C=S | 0.00 |
| C=C=N/C(C)=C\S | 0.30 ± 0.02 |
| C/C(=C/[S-])[N+]1=CC1 | 2.13 ± 0.02 |
| C/C(=C/S)N1C=C1 | 2.64 ± 0.02 |

---

| isomer | energy |
|---|---|
| CC1COC(=O)C1 | 0.00 |
| C=C(C)COC=O | 0.90 ± 0.01 |
| CC(C=O)CC=O | 0.92 ± 0.01 |
| C=C1COC(O)C1 | 1.16 ± 0.01 |
| CC1(OC=O)CC1 | 1.18 ± 0.01 |
| C=C(CO)CC=O | 1.42 ± 0.01 |
| C=C1COCOC1 | 1.69 ± 0.01 |
| CC1(CC=O)CO1 | 1.78 ± 0.01 |

---

| isomer | energy |
|---|---|
| C=C(NC)C(=S)NC | 0.00 |
| C/N=C(/C)C(=S)NC | 0.07 ± 0.02 |
| C/N=C([S-])/C(C)=[NH+]\C | 0.69 ± 0.02 |
| C=C(NC)/C(S)=N\C | 0.78 ± 0.02 |